Lowest calculated barriers found (gas phase, no zero-point energy; products apart)

From C=NC1=CCNC1=C=O

| product | barrier (kcal/mol) | reaction energy (kcal/mol) |
|---|---|---|
| C=Nc1cc[nH]c1C=O | 48.8 ± 0.7 | -40.1 ± 0.6 |

From CC(C)OP[C@@](O)(Br)[C@H](C)O

| product | barrier (kcal/mol) | reaction energy (kcal/mol) |
|---|---|---|
| Br.CC(C)O/P=C(\O)C(C)O | 22.9 ± 0.8 | 13.5 ± 0.8 |
| C/C=C(\O)Br.CC(C)OPO | 69.5 ± 0.8 | 3.6 ± 0.8 |
| CC(C)OP(O)[C@H](Br)[C@H](C)O | 70.7 ± 0.8 | -28.1 ± 0.8 |

From C/C=C1/C=C[C@@H](C)[C@@H]1S

| product | barrier (kcal/mol) | reaction energy (kcal/mol) |
|---|---|---|
| CC[C@@]12C=C[C@@H](C)[C@@H]1S2 | 45.3 ± 0.7 | -0.9 ± 0.6 |
| CCC1=C[C@H]2C[C@H]2[C@@H]1S | 76.8 ± 2.1 | 9.0 ± 0.6 |
| C=C/C=C\C(=C/S)CC | 77.8 ± 0.6 | 17.9 ± 0.6 |
| C=CC1=CC[C@@H](C)[C@@H]1S | 87.5 ± 0.6 | 0.9 ± 0.6 |